O/C=C/Br with 10 partners: lowest calculated barriers found (gas phase, electronic energies; reactants and products apart; machine-learned potential, ±0.6 kcal/mol)

barrier and reaction energy in kcal/mol
phosphaethene → CPC(Br)C=O   10.6   -39.1
dimethylamine → CNC.O=CCBr   13.7   -9.4
cyclopentadiene → O[C@@H]1[C@@H](Br)[C@@H]2C=C[C@H]1C2   20.7   -31.1
vinyl alcohol → C[C@@H](O)[C@@H](Br)C=O   23.1   -35.3
isoprene → C=C(C)[C@@H](C)[C@H](Br)C=O   23.2   -31.9
1-methoxybutadiene → CO[C@@H]1C=CC[C@H](Br)[C@H]1O   25.3   -43.9
imidazole → O=C[C@@H](Br)[C@H]1CN=CN1   32.9   -14.2
phenol → O=C1C=CC=C[C@@H]1[C@@H](O)CBr   33.1   -8.7
methanethiol → CSC(O)CBr   44.9   -26.5
ethanol → CCOC(O)CBr   46.5   -26.6